Isomers, calculated energies in kcal/mol (electronic energies, gas phase; best shapes found; machine-learned potential, ±0.7 kcal/mol)

| isomer | energy |
|---|---|
| CO[C@@H]1C[C@@](C)(S)CCN1 | 0.0 |
| CNCCC(C)(S)CC=O | 9.1 |
| COC(C)NCCC(C)=S | 15.0 |
| CCNC(CC(C)=S)OC | 15.1 |
| CO[C@@H]1C[C@@](C)(S)[CH-]C[NH2+]1 | 64.0 |

---

| isomer | energy |
|---|---|
| CC(=S)/C=N/N | 0.0 |
| CN(N)C=C=S | 29.6 |
| C=[N+](N)/C=C/[S-] | 34.9 |
| CN([NH3+])C#C[S-] | 75.5 |

---

| isomer | energy |
|---|---|
| CC#CC(N)(C=C=O)CN | 0.0 |
| CC#CC(N)(C#CO)CN | 32.7 |
| C=C=C1/C(=C/O)C1(N)CN | 33.9 |

---

| isomer | energy |
|---|---|
| CC1=C(N)CCC1([SiH3])Br | 0.0 |
| C[C@@H]1C(=N)C[C@@H](Br)[C@H]1[SiH3] | 3.7 |
| CC1=C(N)C[C@@H](Br)[C@H]1[SiH3] | 4.1 |
| CC(=C=N)[C@H]([SiH3])[C@@H](C)Br | 28.5 |